[1,3] hydrogen shift: 6 computed examples (gas phase, electronic energies; closed-shell steps only; machine-learned potential, ±0.6 kcal/mol)

(reaction energy; kcal/mol)
- COCC(O)C(=O)F → COC/C(O)=C(\O)F: +22.6
- CCC(CC)NC(C)=O → C=C(O)NC(CC)CC: +27.4
- C=CC(O)N=C=CS → C=CC(O)/N=C\C=S: -5.8
- C[SiH2]O/C(C[SiH3])=C(/N)C(C)C → C[SiH2]O/C(C[SiH3])=C(/[NH3+])[C-](C)C: +72.2
- CCCS(=O)(=O)O → CCC=S(=O)(O)O: +51.5
- CC(=O)OCC(O)=S → CC(=O)OCC(=O)S: -2.4